Calculated reaction path (gas phase, electronic energies; from a machine-learned potential, ±0.6 kcal/mol)

CCCNC(O)(S)C=O → CCC[NH2+]C(O)([S-])C=O ([1,3] hydrogen shift)

20
reactant, positions in Å
C 1.06 2.12 -0.89
C -0.29 2.00 -0.20
C -0.83 0.57 -0.17
N 0.05 -0.28 0.64
C -0.30 -1.67 0.60
O -1.64 -1.90 0.88
S 0.75 -2.61 1.80
C -0.04 -2.35 -0.75
O 0.65 -1.86 -1.60
H 1.03 1.69 -1.89
H 1.85 1.61 -0.34
H 1.36 3.16 -0.98
H -1.02 2.62 -0.72
H -0.22 2.37 0.82
H -0.92 0.20 -1.20
H -1.82 0.56 0.27
H 0.99 -0.20 0.29
H -1.79 -1.65 1.80
H 1.51 -1.56 2.12
H -0.52 -3.34 -0.86

20
transition state, 21.1 kcal/mol above the reactant
C 1.15 2.20 -0.66
C -0.15 2.01 0.11
C -0.77 0.64 -0.09
N 0.15 -0.41 0.36
C -0.36 -1.83 0.40
O -1.74 -1.89 0.55
S 0.58 -2.38 1.85
C 0.04 -2.58 -0.85
O 0.76 -2.12 -1.69
H 1.02 1.99 -1.72
H 1.94 1.56 -0.28
H 1.50 3.23 -0.57
H -0.88 2.75 -0.21
H 0.02 2.17 1.18
H -1.03 0.48 -1.14
H -1.69 0.54 0.49
H 0.95 -0.44 -0.27
H -1.91 -2.03 1.49
H 0.65 -0.80 1.57
H -0.38 -3.60 -0.92

20
product, 1.2 kcal/mol relative to the reactant
C 1.17 2.06 -0.90
C -0.12 1.99 -0.09
C -0.75 0.61 -0.08
N 0.13 -0.38 0.59
C -0.35 -1.84 0.64
O -1.74 -1.81 0.82
S 0.57 -2.70 1.86
C 0.02 -2.43 -0.69
O 0.75 -1.86 -1.48
H 1.00 1.74 -1.93
H 1.96 1.44 -0.48
H 1.55 3.08 -0.92
H -0.85 2.68 -0.50
H 0.06 2.31 0.94
H -0.92 0.24 -1.09
H -1.70 0.60 0.45
H 1.02 -0.44 0.09
H -1.87 -2.24 1.68
H 0.33 -0.14 1.56
H -0.39 -3.43 -0.87

Changing bonds at start, saddle and product (Å; atoms numbered as listed): S7–H19 1.34, 1.61, 2.59; N4–H19 2.44, 1.36, 1.02